Calculated reaction energies (gas phase, electronic energies; products apart; from a machine-learned potential, ±3 kJ/mol)

reaction, reaction energy (kJ/mol)
CC(=O)OCC[N+](=O)[O-] -> C=C[N+](=O)[O-].CC(=O)O | 70
CC(=O)OCC[N+](=O)[O-] -> C=COC(C)=O.O=NO | 78
CC(=O)OCC[N+](=O)[O-] -> CC(=O)OC/C=[N+](\[O-])O | 55
CC(=O)OCC[N+](=O)[O-] -> CC(=O)OCCON=O | 8
CC(=O)OCC[N+](=O)[O-] -> CC(=O)OC/C=[N+](/[O-])O | 62
CC(=O)OCC[N+](=O)[O-] -> C=O.C=[N+]([O-])OC(C)=O | 183